Isomers, calculated energies in kJ/mol (electronic energies, gas phase; best shapes found; ±4 kJ/mol)

COCC(CN)Cc1ccco1 < COC[C@H]1CN[C@@]2(CC=CO2)C1 < COCC(CN)CC=C=CC=O
0, 3, 132